Isomers, calculated energies in kcal/mol (gas phase, no zero-point energy; best shapes found; from a machine-learned potential, ±0.6 kcal/mol)

isomer,energy
CC1=CCC(=N)C1CN,0.0
CC[C@@]1(C)NC[C@H]1C#N,8.2
C[C@@]12CCC(=N)[C@@H]1CN2,8.5
C=CC(=N)CCC(C)=N,8.9